[R]CC(C)=O (loss of methane): computed barriers against R (gas phase, no zero-point energy; closed-shell steps only; lowest routes found)

R = bromo: CC(=O)CBr → C.O=C=CBr

barrier, kcal/mol
CSCC(C)=O → C.CSC=C=O: 87.3 ± 0.4
CCC(C)=O → C.CC=C=O: 88.8 ± 0.2
COCCC(C)=O → C.COCC=C=O: 90.9 ± 0.3
CC(C)=O → C.C=C=O: 91.7 ± 0.2
CC(=O)Cc1ccc(Cl)cc1 → C.O=C=Cc1ccc(Cl)cc1: 83.1 ± 0.8
CC(=O)CC(C)(C)C → C.CC(C)(C)C=C=O: 87.8 ± 0.3
CC(=O)CCF → C.O=C=CCF: 90.4 ± 0.4
CC(=O)CBr → C.O=C=CBr: 89.9 ± 0.4
CC(=O)CF → C.O=C=CF: 91.5 ± 0.4
CC(=O)CC(F)(F)F → C.O=C=CC(F)(F)F: 92.5 ± 0.6
CC(=O)CC1CCC1 → C.O=C=CC1CCC1: 88.5 ± 0.3
CC(=O)C[Si](C)(C)C → C.C[Si](C)(C)C=C=O: 89.6 ± 0.6
CC(=O)CP(C)C → C.CP(C)C=C=O: 88.7 ± 0.5
CC(=O)CC(F)F → C.O=C=CC(F)F: 91.4 ± 0.5
CC(=O)CCl → C.O=C=CCl: 89.5 ± 0.3
CC(=O)COC(F)(F)F → C.O=C=COC(F)(F)F: 91.2 ± 0.6
CC(=O)CCCl → C.O=C=CCCl: 89.9 ± 0.4